Computed reactant, transition state and product (gas phase, no zero-point energy; machine-learned potential, ±0.02 eV)

CCC(O)CN(O)SC → CCC(O)/C=N/SC.O (loss of water)

22
reactant, positions in Å
C 0.76 3.11 1.42
C 0.17 1.72 1.54
C 0.08 1.00 0.20
O -0.69 1.82 -0.66
C -0.54 -0.38 0.38
N -0.24 -1.28 -0.74
O -0.85 -0.67 -1.92
S -0.98 -2.81 -0.45
C 0.10 -3.82 -1.47
H 0.16 3.72 0.74
H 1.78 3.08 1.04
H 0.78 3.61 2.39
H 0.78 1.11 2.21
H -0.83 1.77 1.97
H 1.09 0.87 -0.20
H -0.94 1.26 -1.40
H -1.62 -0.26 0.53
H -0.11 -0.87 1.26
H -0.16 -0.77 -2.58
H 1.13 -3.68 -1.17
H -0.20 -4.85 -1.29
H -0.04 -3.59 -2.52

22
transition state, 1.88 eV above the reactant
C 0.69 3.05 1.53
C -0.01 1.70 1.54
C 0.47 0.81 0.41
O 0.23 1.40 -0.85
C -0.21 -0.55 0.49
N 0.19 -1.40 -0.55
O -1.79 -0.49 -1.40
S -0.06 -2.96 -0.34
C 0.31 -3.54 -1.99
H 0.55 3.54 0.58
H 1.76 2.92 1.69
H 0.31 3.70 2.32
H 0.15 1.20 2.49
H -1.09 1.84 1.42
H 1.56 0.67 0.51
H -0.49 0.90 -1.27
H -1.30 -0.36 0.14
H -0.24 -1.00 1.48
H -2.51 -0.36 -2.03
H 1.27 -3.14 -2.30
H 0.34 -4.63 -1.96
H -0.49 -3.19 -2.64

22
product, -1.50 eV relative to the reactant
C 0.39 3.00 1.53
C 0.05 1.51 1.45
C 0.96 0.77 0.47
O 0.87 1.27 -0.84
C 0.72 -0.71 0.59
N 0.13 -1.39 -0.32
O -1.51 0.22 -2.00
S -0.17 -3.03 0.00
C -0.45 -3.57 -1.68
H 0.30 3.45 0.54
H 1.41 3.15 1.88
H -0.28 3.51 2.21
H 0.15 1.05 2.44
H -0.98 1.37 1.13
H 2.00 0.94 0.78
H -0.02 1.11 -1.19
H -1.04 -0.50 -1.56
H 1.05 -1.17 1.53
H -2.40 0.20 -1.66
H 0.46 -3.51 -2.27
H -0.78 -4.60 -1.62
H -1.23 -2.97 -2.15

Changing bonds at start, saddle and product (Å; atoms numbered as listed): C5–H17 1.10, 1.16, 2.78; N6–O7 1.46, 2.35, 2.85; O7–H17 2.60, 1.62, 0.97


CN(C)C1CC1 → C=CCN(C)C

17
reactant, positions in Å
C 1.25 -0.82 1.23
C 0.39 0.23 1.88
C 0.58 0.24 0.40
N -0.53 -0.16 -0.41
C -1.43 0.95 -0.63
C -0.07 -0.71 -1.68
H 0.83 -1.81 1.15
H 2.32 -0.76 1.36
H -0.58 -0.09 2.24
H 0.87 1.00 2.47
H 1.22 1.02 -0.01
H -1.78 1.33 0.32
H -0.95 1.77 -1.18
H -2.29 0.61 -1.21
H 0.59 -1.55 -1.49
H 0.48 0.04 -2.28
H -0.92 -1.06 -2.26

17
transition state, 2.92 eV above the reactant
C 1.25 -0.90 2.39
C 0.61 -0.04 1.45
C 0.62 -0.27 0.00
N -0.46 -0.15 -0.83
C -1.66 0.47 -0.33
C -0.17 0.16 -2.22
H 1.84 -1.74 2.03
H 1.50 -0.50 3.36
H -0.21 0.57 1.82
H 1.35 0.78 1.03
H 1.50 -0.75 -0.41
H -1.94 0.05 0.63
H -1.55 1.56 -0.22
H -2.47 0.29 -1.04
H 0.70 -0.41 -2.54
H 0.04 1.22 -2.36
H -1.02 -0.12 -2.84

17
product, -0.11 eV relative to the reactant
C 1.10 -1.12 2.28
C 0.52 -0.13 1.61
C 0.74 0.13 0.15
N -0.42 -0.19 -0.68
C -1.55 0.65 -0.34
C -0.07 0.00 -2.08
H 1.77 -1.82 1.77
H 0.94 -1.27 3.33
H -0.13 0.55 2.14
H 1.04 1.18 0.01
H 1.57 -0.50 -0.19
H -1.88 0.46 0.68
H -1.33 1.72 -0.44
H -2.38 0.41 -1.00
H 0.77 -0.63 -2.34
H 0.20 1.05 -2.30
H -0.92 -0.27 -2.70

Changing bonds at start, saddle and product (Å; atoms numbered as listed): C1–C3 1.50, 2.55, 2.49; C2–H10 1.08, 1.18, 2.13; C3–H10 2.22, 1.64, 1.11